[R]C1CO1 with hydrogen bromide: computed barriers for 5 substituents R (gas phase, no zero-point energy; relative to separate molecules; lowest routes found)

R = phenyl: Br.c1ccc(C2CO2)cc1 → OC(CBr)c1ccccc1

| R | barrier (kcal/mol) | reaction energy (kcal/mol) |
|---|---|---|
| H | 29.2 ± 0.3 | -35.0 ± 0.3 |
| phenyl | 30.4 ± 0.7 | -33.2 ± 0.7 |
| oxiranyl | 30.6 ± 0.5 | -34.0 ± 0.5 |
| fluoromethyl | 31.0 ± 0.4 | -34.9 ± 0.5 |
| trifluoromethoxy | 34.4 ± 0.6 | -36.6 ± 0.6 |